Calculated reactions, lowest barriers found (electronic energies, gas phase; machine-learned potential)

N[C@@H]1[C@H]2OC(=S)N[C@@]12O

| product | barrier (kcal/mol) | reaction energy (kcal/mol) |
|---|---|---|
| N[C@@H]1[C@H]2OC(S)=N[C@@]12O | 44.0 ± 0.6 | 8.1 ± 0.6 |
| N=CC1(O)COC(=S)N1 | 53.2 ± 0.6 | -20.5 ± 0.6 |
| N=C(S)O[C@H]1C(=O)[C@@H]1N | 77.3 ± 0.7 | 30.5 ± 0.6 |
| N[C@@H]1[C@@H](O)[C@@]1(O)N=C=S | 80.4 ± 0.8 | 7.1 ± 0.7 |

C[C@@H]1C[C@H]2B[C@@H](N)O[C@@]12C

| product | barrier (kcal/mol) | reaction energy (kcal/mol) |
|---|---|---|
| C[C@@H]1C[C@@H](BC=N)[C@@]1(C)O | 48.0 ± 0.7 | 3.5 ± 0.7 |

CN1S[C@@H]2C[C@@]1(O)BO2

| product | barrier (kcal/mol) | reaction energy (kcal/mol) |
|---|---|---|
| C=CO[BH-]1SN(C)C1=[OH+] | 37.9 ± 0.6 | 5.2 ± 0.6 |
| C[NH+]1SC2CC(=O)[BH-]1O2 | 41.6 ± 0.6 | -12.5 ± 0.6 |
| CC1OBC(=O)N(C)S1 | 63.5 ± 0.6 | -17.2 ± 0.6 |

C=C=C(C)C#CO

| product | barrier (kcal/mol) | reaction energy (kcal/mol) |
|---|---|---|
| CC1=C(C)C1=C=O | 41.2 ± 0.3 | -3.2 ± 0.3 |
| C=C=C(C)C=C=O | 59.0 ± 0.3 | -31.6 ± 0.3 |